Ring opening, calculated barrier and reaction energy (gas phase, no zero-point energy; closed-shell steps only; machine-learned potential)

barrier, reaction energy in kcal/mol
O=C1C[C@@]2(Br)N[C@@H]12 → [O-]C1=C[NH+]=C(Br)C1: 27.6 ± 2.1, -11.9 ± 0.6
F[C@@H]1ON=C[C@H]2O[C@H]12 → FC1C=[O+][CH-]C=NO1: 14.0 ± 0.6, -12.4 ± 0.6
C1OCC2NN=C1O2 → [O-]C1=N[NH+]=CCOC1: 22.1 ± 0.6, -20.4 ± 0.6
C[Si]1([SiH](F)NN)NN1 → C/[Si](=[NH+]\[NH-])[SiH](F)NN: 45.3 ± 2.1, 25.5 ± 0.6
C=C1N=C(C)C=CN1 → C=C=N/C(C)=C\C=N: 41.7 ± 0.6, 31.9 ± 0.6
C=C=C1NC1(N)Br → C=C=C([NH-])C(=[NH2+])Br: 25.2 ± 0.5, 6.2 ± 0.6
CCC1(Cl)CN1S → [CH2-]/[N+](S)=C(\Cl)CC: 44.5 ± 0.5, 27.9 ± 0.5